Isomers, calculated energies in kcal/mol (gas phase, electronic energies; best shapes found)

C/C([O-])=C(\O)c1ccc(C(F)(F)F)cc1 < C=C([O-])C(O)c1ccc(C(F)(F)F)cc1 < CC(=O)C([O-])c1ccc(C(F)(F)F)cc1 < CC([O-])(C=O)c1ccc(C(F)(F)F)cc1
0.0, 3.5 ± 1.1, 8.2 ± 1.1, 10.0 ± 1.1

---

[O-]/C(=C\F)CO < O=C(C[O-])CF < [O-]/C(=C/O)CF < [CH2-]OC(=O)CF < OC1([CH-]F)CO1
0.0, 7.4 ± 0.4, 8.8 ± 0.4, 29.1 ± 0.4, 53.5 ± 0.4